Isomers, calculated energies in kcal/mol (gas phase, electronic energies; best shapes found; from a machine-learned potential)

O=C1C(CO)SCCN1C=S  0
OCC1SCCN=C1OC=S  24 ± 1
C1CSC2COSCOC2=N1  36 ± 1
OCC1=C2OCSN2CCS1  37 ± 1
C=C/N=C(/OC=S)C(S)CO  45 ± 1

---

CSC1C=CNP1  0
CSP/C=C\C=N  8 ± 1
CSC1CC=[NH+][P-]1  15 ± 1
CS/C(P)=C/C=N  17 ± 1
CS[C@H]1[C@H]2CNP12  19 ± 1

---

COC1=CN=CNC1  0
COC1=CNC=NC1  1 ± 1
COC1=CNCN=C1  8 ± 1
COC12C=NCN1C2  21 ± 1
C1O[C@]23CN2CN[C@H]13  36 ± 1
[C-]#[N+]CN1CC1OC  42 ± 1

---

C=C(CCC)/C(C=O)=C(/C)O  0
C=C(CCC)C(=C=O)C(C)O  10 ± 1
CC[C@H]1C/C1=C(/C=O)[C@H](C)O  22 ± 1

---

CC1=CC(C)=C(CF)C1N=N  0
CC1=CC=CN(N)C=C1CF  6 ± 1
C=C=C/C(C)=C(\C=N\N)CF  25 ± 1
C=C/C=C(/C)C(=C=NN)CF  26 ± 1

---

N#CCNC(O)=S  0
O=C1NC/C1=N/S  29 ± 1
C=C(N=S)C(=N)O  46 ± 2
OC12NCC1=NS2  77 ± 1

---

BOS(C)(=O)=CNC  0
[BH3-][O+]=S(C)(=O)/C=N\C  6 ± 1
BO[SH](C)(=O)/C=N\C  24 ± 1

---

C=C=CC(N)=C=O  0
C#CCOC#CN  44 ± 1
C#CCO[C]C=N  57 ± 1

---

CC1OCOC(=O)N1C=O  0
CC(OC=O)N(C=O)C=O  1 ± 1
C/C(=N\C=O)OCOC=O  16 ± 1
C=COCOC(=O)NC=O  20 ± 1
C=COCOC(=O)/N=C/O  28 ± 1
C=COCO/C(O)=N/C=O  28 ± 1

---

CS(=O)(=O)OCCc1cccs1  0
C=C=CC(=S)CCOS(C)(=O)=O  43 ± 1
C=S(=O)(O)OCCc1cccs1  48 ± 1
C=S1(=O)OCCC2SC=CC2O1  61 ± 1